Isomers, calculated energies in kJ/mol (electronic energies, gas phase; best shapes found; ±3 kJ/mol)

CCC1(C)CSCCC1=N < CC[C@@]1(C)CS[C@@H](C)C1=N < C=CC(=N)C(C)(CC)CS
0, 2, 90